Computed barriers and reaction energies (electronic energies, gas phase; products apart; machine-learned potential)

CCCCC(N=[CH2:1])=[CH2:2] → CCCCC1=N[CH2:1][CH2:2]1 (ring closure (ring of 4)): formed C1–C2; Ea = 37.6 ± 0.6 kcal/mol, ΔE +0.7 ± 0.6 kcal/mol

C=N[C:1](CC[CH2:3]C)=[CH2:2] → C=N[C@@:1]1([CH3:2])CC[C@@H:3]1C (rearrangement): broken C3–H4; formed C1–C3, C2–H4; Ea = 62.4 ± 2.1 kcal/mol, ΔE +1.9 ± 0.6 kcal/mol

C=N[C:1](CCC[CH3:3])=[CH2:2] → C=N[C:1]1([CH3:2])CCC[CH2:3]1 (rearrangement): broken C3–H4; formed C1–C3, C2–H4; Ea = 64.1 ± 2.1 kcal/mol, ΔE -13.5 ± 0.6 kcal/mol

CCC[CH2:3]C(N=[CH2:1])=[CH2:2] → CCC[CH:3]1/C(=N\[CH3:1])[CH2:2]1 (rearrangement): broken C3–H4; formed C1–H4, C2–C3; Ea = 69.7 ± 2.1 kcal/mol, ΔE +18.1 ± 0.6 kcal/mol

C=N[C:1](C[CH2:3]CC)=[CH2:2] → C=N[C@:1]1([CH3:2])C[C@@H:3]1CC (rearrangement): broken C3–H4; formed C1–C3, C2–H4; Ea = 73.7 ± 2.1 kcal/mol, ΔE +5.4 ± 0.6 kcal/mol

C=C(C[CH2:3]CC)[N:2]=[CH2:1] → C=C1C[CH:3](CC)[CH2:1][NH:2]1 (rearrangement): broken C3–H4; formed C1–C3, N2–H4; Ea = 92.6 ± 0.6 kcal/mol, ΔE -16.9 ± 0.6 kcal/mol

C1=C2CO[CH:4]1[O:3][CH2:2][CH2:1]2 → C1=[CH:4]OCC1=[CH2:1].[CH2:2]=[O:3] (retro-[4+2] cycloaddition): broken C1–C2, O3–C4; Ea = 14.9 ± 0.3 kcal/mol, ΔE -18.2 ± 0.3 kcal/mol

C1=C2C[CH2:1][O:2][CH:3]1[O:4]C2 → C(=C1\C[CH2:1][O:4]C1)/[CH:3]=[O:2] (rearrangement): broken C1–O2, C3–O4; formed C1–O4; Ea = 76.9 ± 0.3 kcal/mol, ΔE -44.9 ± 0.3 kcal/mol